COCC=O with 14 partners: lowest computed barriers found (electronic energies, gas phase; relative to separate molecules; from a machine-learned potential)

1-methoxybutadiene: COC[C@H]1OCC=C[C@H]1OC, barrier 29.1 ± 0.4 kcal/mol, ΔE -19.8 ± 0.5 kcal/mol
1,3-butadiene: COCC1CC=CCO1, barrier 25.7 ± 0.4 kcal/mol, ΔE -25.7 ± 0.4 kcal/mol
hydrogen chloride: COCC(O)Cl, barrier 23.9 ± 0.4 kcal/mol, ΔE -13.5 ± 0.4 kcal/mol
ammonia: COCC(N)O, barrier 27.4 ± 0.4 kcal/mol, ΔE -14.7 ± 0.4 kcal/mol
formic acid: COCC(O)OC=O, barrier 10.0 ± 0.3 kcal/mol, ΔE -14.0 ± 0.3 kcal/mol
cyclopentadiene: COCC(O)C1C=CC=C1, barrier 26.6 ± 0.4 kcal/mol, ΔE -18.0 ± 0.4 kcal/mol
N,N-dimethylvinylamine: COCC(O)/C=C/N(C)C, barrier 45.5 ± 0.7 kcal/mol, ΔE -18.5 ± 0.7 kcal/mol
hydroxylamine: COCC(O)NO, barrier 26.7 ± 0.5 kcal/mol, ΔE -17.8 ± 0.5 kcal/mol
diazomethane: COCC1N=NCO1, barrier 17.6 ± 0.6 kcal/mol, ΔE -26.1 ± 0.6 kcal/mol
phosphine: COCC(O)P, barrier 41.1 ± 0.4 kcal/mol, ΔE -16.1 ± 0.4 kcal/mol
nitrone: COCC1OCN(C)O1, barrier 6.7 ± 0.6 kcal/mol, ΔE -20.3 ± 0.7 kcal/mol
hydrazine: COCC(O)NN, barrier 31.7 ± 0.5 kcal/mol, ΔE -16.8 ± 0.5 kcal/mol
pyridine: COC[C@H]1O[C@@H]2C=C[C@H]1C=N2, barrier 33.0 ± 0.8 kcal/mol, ΔE 11.6 ± 0.8 kcal/mol
phenol: COC[C@H](O)[C@@H]1C=CC=CC1=O, barrier 21.6 ± 0.5 kcal/mol, ΔE 0.6 ± 0.5 kcal/mol